Calculated reactions, lowest barriers found (gas phase, no zero-point energy; products apart; closed-shell steps only)

product, barrier, reaction energy (kcal/mol)

CCC1CN=C(O)C1=O
CCC1CNC(=O)C1=O	44.7 ± 0.6	-7.8 ± 0.6
CCC([C]O)CN=C=O	61.2 ± 0.6	+55.4 ± 0.6
C/C=C/C/N=C(/O)C=O	75.1 ± 0.6	+27.5 ± 0.6
CCC(=C=O)C/N=C/O	78.9 ± 0.7	+24.2 ± 0.6
CC/C=C/N=C(/O)C=O	89.2 ± 0.6	+23.2 ± 0.6
CCC1C=NC(O)=C1O	98.9 ± 0.6	+16.8 ± 0.6
CCC/C=N\C(O)=C=O	102.8 ± 0.7	+43.9 ± 0.6
C=C1CCCC1(F)Cl
C=C1CCC=C1F.Cl	48.4 ± 0.6	+15.6 ± 0.6
C=C1CCC=C1Cl.F	59.5 ± 0.6	+9.6 ± 0.6
C=CC(F)(Cl)C(=C)C	85.8 ± 2.1	+17.7 ± 0.6
C=CC/C(C)=C(/F)Cl	88.3 ± 2.1	+19.8 ± 0.6
C=CC/C(C)=C(\F)Cl	88.4 ± 2.1	+20.0 ± 0.6
C=C(F)C(S)SN
C=C(F)C=S.NS	39.6 ± 0.5	+22.4 ± 0.5
C[C@]1(F)S[C@@H]1SN	50.9 ± 0.5	-4.6 ± 0.5
C[C@]1(F)S[C@H]1SN	55.0 ± 0.5	-5.1 ± 0.5
C=C(F)C(N)SS	58.1 ± 0.6	-9.6 ± 0.5
C#CC(S)SN.F	71.9 ± 0.5	+27.6 ± 0.5
C=C=C(S)SN.F	75.0 ± 0.5	+23.7 ± 0.5
C=CF.NSC=S	83.2 ± 0.6	+15.5 ± 0.5
[BH3-]C(O)C#[O+]
OCC1=[O+][BH2-]1	19.6 ± 0.3	-17.0 ± 0.4
BCC(=O)O	23.3 ± 0.4	-50.3 ± 0.4
C=C[C@H](S)O[C@H](C)O
C=CC=S.CC(O)O	40.5 ± 0.6	+11.7 ± 0.6
C=CC(O)S.CC=O	49.3 ± 0.6	+14.1 ± 0.6
C[C@@H]1O[C@H](C)[C@H](S)O1	58.4 ± 0.6	-10.8 ± 0.6
C[C@@H]1O[C@@H](C)[C@H](S)O1	60.2 ± 0.6	-10.4 ± 0.6
C=CC(O)S.C=CO	60.7 ± 0.6	+23.4 ± 0.6
C=COC(S)C=C.O	69.0 ± 0.6	+22.9 ± 0.6
CCCC1=C(NN)C(C)C=C1
CCCC1=CC(C)C=C1NN	50.6 ± 0.8	-2.8 ± 0.8
C=C1C=CC(C)/C1=N\N.CC	70.1 ± 0.8	+10.7 ± 0.8
C[C@H]1CC=C2CCC[C@@]21NN	73.4 ± 0.8	-5.1 ± 0.8